Computed activation energies (electronic energies, gas phase; relative to separate molecules)

# C#CC(N)CS.CC(=O)OBr
1. C#CC(CS)NC(C)=O.OBr; Ea = 33.6 ± 0.8 kcal/mol
2. C#C[C@@H](CS)N[C@](C)(O)OBr; Ea = 38.3 ± 0.8 kcal/mol
3. CC(O)(C=C=C(N)CS)OBr; Ea = 39.8 ± 0.8 kcal/mol
4. CC(=O)/C(=C\OBr)C(N)CS; Ea = 55.6 ± 0.8 kcal/mol


# C=COC(CC)CN=S
1. CC[C@@H]1C=NS[C@H](C)O1; Ea = 30.8 ± 2.1 kcal/mol
2. C=CO/C=C/C.C=NS; Ea = 37.4 ± 2.1 kcal/mol
3. CC/C=C/N=S.CC=O; Ea = 39.6 ± 2.1 kcal/mol
4. C/C=C/CN=S.CC=O; Ea = 50.5 ± 2.1 kcal/mol
5. C=COC(/C=N/S)CC; Ea = 51.7 ± 2.1 kcal/mol
6. C=CO.CC/C=C\N=S; Ea = 56.4 ± 2.1 kcal/mol


# CN/C(N)=C\Cl
1. CNC(=N)CCl; Ea = 51.6 ± 0.4 kcal/mol